Isomers, calculated energies in kcal/mol (gas phase, no zero-point energy; best shapes found; from a machine-learned potential, ±0.8 kcal/mol)

| isomer | energy |
|---|---|
| CC(C)(C)NC(=S)NCC#N | 0.0 |
| CC(C)(C)[NH2+]/C([S-])=N/CC#N | 18.2 |
| CC(C)(C)/N=C(\[S-])[NH2+]CC#N | 27.6 |
| CC(C)(C)NC(=S)N1CC1=N | 35.4 |